Calculated relative energies of isomers, kcal/mol (gas phase, electronic energies; best shapes found)

| isomer | energy |
|---|---|
| CC1(C)CC(F)CS1 | 0.0 |
| CC1(C)CC(CF)S1 | 15.2 ± 0.6 |
| CC(C)(S)C/C=C\F | 20.1 ± 0.6 |
| C=C(C)CC(S)CF | 20.4 ± 0.6 |

| isomer | energy |
|---|---|
| C/C=N/C(N)=O | 0.0 |
| C/C=N/C(=N)O | 15.2 ± 0.4 |
| C/C=N/C=[NH+]/[O-] | 65.4 ± 0.5 |
| C/C=N/C=[NH+]\[O-] | 66.8 ± 0.5 |
| C/C=N/C1NO1 | 74.0 ± 0.4 |

| isomer | energy |
|---|---|
| O=C1C=COC(Cl)=NS1 | 0.0 |
| O=CC1=COC(Cl)=NS1 | 0.3 ± 0.7 |
| ClC1=NSC2OC2=CO1 | 48.1 ± 0.6 |
| OC1C#COC(Cl)=NS1 | 63.4 ± 0.6 |

| isomer | energy |
|---|---|
| CC1CN/C(=C\N(C)C)C1 | 0.0 |
| C/C=C/C(=C/N(C)C)NC | 16.8 ± 0.7 |
| C=[NH+][C-](/C=C/C)CN(C)C | 39.4 ± 0.7 |

| isomer | energy |
|---|---|
| O=C1OC[C@@H](F)[C@H]1F | 0.0 |
| O=C1OCC1C(F)F | 0.4 ± 0.6 |
| O=C(F)OC/C=C/F | 1.6 ± 0.6 |
| O=C=C(CO)C(F)F | 17.7 ± 0.6 |
| OC1=C(C(F)F)CO1 | 30.9 ± 0.6 |

| isomer | energy |
|---|---|
| Nc1ccc(C2COC2=O)cc1 | 0.0 |
| Nc1ccc(C(=C=O)CO)cc1 | 14.8 ± 0.8 |
| N=C1C=CC(C2COC2=O)C=C1 | 25.8 ± 0.8 |
| N=C1C=CC(C2COC2=O)=CC1 | 27.8 ± 0.8 |
| Nc1ccc(C2=C(O)OC2)cc1 | 28.0 ± 0.8 |